Isomers by computed energy, kcal/mol (gas phase, electronic energies; best shapes found; machine-learned potential, ±0.8 kcal/mol)

CC(=O)C1=C(C)C[C@@H](C)[C@@H]1F < C=C1C[C@@H](C)/C(=C(/C)O)[C@@H]1F < C=C(C)C(F)/C(=C/C)C(C)=O < C=C1OC[C@@H](C)[C@H](F)/C1=C/C < C=C1CO[C@@H](C)/C(=C\C)[C@@H]1F < C=C/C(=C(/C)O)C(F)C(=C)C
0.0, 16.5, 23.6, 23.9, 30.0, 33.1